Calculated reaction energies (electronic energies, gas phase; products apart; ±0.6 kcal/mol)

reactant: C#CC/C=C(/F)NOC
product: C#CCCC(=N)F.C=O
reaction energy: -37.4 kcal/mol

reactant: C#CC/C=C(/F)NOC
product: C=C1CC1/C(F)=N/OC
reaction energy: -11.9 kcal/mol

reactant: C#CC/C=C(/F)NOC
product: C=C1CC1/C(F)=N\OC
reaction energy: -11.3 kcal/mol